Isomers, calculated energies in kJ/mol (gas phase, no zero-point energy; best shapes found; from a machine-learned potential)

isomer,energy
CC[C@]1(C)O[C@H](CF)O[C@@H]1N,0
C[C@@H]1[C@@H](C)O[C@H](CF)O[C@@H]1N,11 ± 3
CC[C@]1(C)[C@@H](N)O[C@]1(O)CF,29 ± 3
C/C=C(\C)[C@@H](N)O[C@H](O)CF,52 ± 3

---

isomer,energy
CC(C=N)OC=O,0
C/C=C\NOC=O,161 ± 2
CC1C=NOCO1,173 ± 2
C=C/C=N\OCO,195 ± 2
CO/C(C)=C\N=O,255 ± 2
CC1[C]NOCO1,311 ± 2

---

isomer,energy
BrC1CCN1,0
BrC1CNC1,22 ± 1
[CH2-]/[NH+]=C\CBr,88 ± 2

---

isomer,energy
CBCCC(N)CC,0
BCCCC(N)CC,52 ± 2
B[C@@H](C)[C@H](N)CCC,54 ± 2
BC(N)(CC)CCC,68 ± 2

---

isomer,energy
CC(C=O)N(C)N,0
C/C(=C/O)N(C)N,18 ± 2
C/C(=C\O)N(C)N,34 ± 2

---

isomer,energy
C[C@@]1(F)CCOC[C@@H]1CO,0
C=CC(C)(F)C(CO)CO,71 ± 3
C=C(F)CCOCCCO,104 ± 3
C[C@@]1(F)CC[OH+][CH-][C@@H]1CO,346 ± 3

---

isomer,energy
C=C=CC(O)C(=O)F,0
C=C1[C@@H]2O[C@@H]2[C@@]1(O)F,121 ± 2
C=C(C(=O)F)C1[CH-][OH+]1,262 ± 2

---

isomer,energy
CC(=O)[SiH](N)C1CC1,0
C[C@@]1(O)[C@H]2C[C@H]2[Si@H]1N,45 ± 2
CC(O)([SiH]=N)C1CC1,164 ± 2

---

isomer,energy
C=C1N=C(N)S[C@@H](NN)[C@@H]1Cl,0
C=C(/N=C/N)C(Cl)C(=S)NN,8 ± 3
C=C(NC(N)=S)C(Cl)/C=N/N,10 ± 3
C=C1NC(=N)S[C@@H](NN)[C@@H]1Cl,23 ± 3
CC(=C/Cl)/N=C(/N)S/C=N/N,56 ± 3
C=C(N=C=N)[C@@H](Cl)[C@@H](S)NN,103 ± 3

---

isomer,energy
C=C1[C@@H](C)C[C@@](F)(CO)[C@H]1O,0
C=C(C=O)[C@@H](C)C[C@@H](F)CO,35 ± 3
C=C[C@@H](C)C[C@](F)(C=O)CO,51 ± 3